Easiest reactions found, calculated (gas phase, electronic energies; products apart; closed-shell steps only; machine-learned potential)

product, reaction energy, barrier (eV)

**C=C(C)/C=C(\C)CCl**
C=C(C=C(C)C)CCl	0.00 ± 0.02	1.69 ± 0.02
CC1=CC(C)(CCl)C1	0.22 ± 0.02	2.00 ± 0.02
C=C(CCl)[C@@H]1C[C@H]1C	0.38 ± 0.02	3.09 ± 0.09
CC(C)=C/C(C)=C\Cl	-0.04 ± 0.02	3.10 ± 0.02
C=C(C)[C@@H]1C[C@H]1CCl	0.33 ± 0.02	3.14 ± 0.02

**C=C(C)F**
C#CC.F	1.19 ± 0.01	3.24 ± 0.01
C=C=C.F	1.25 ± 0.01	3.25 ± 0.01
FC1CC1	0.60 ± 0.01	3.61 ± 0.09
C=CCF	0.29 ± 0.01	4.72 ± 0.01
C.C#CF	2.41 ± 0.01	5.37 ± 0.01

**C/C(=C\P(C)C)P(C)C**
C.C=C(/C=P/C)P(C)C	1.02 ± 0.03	3.19 ± 0.03
C.C=P/C=C(\C)P(C)C	1.07 ± 0.03	3.40 ± 0.09

**C/C(=C/c1ccc(C)cc1)[N+](=O)[O-]**
C/C(=C/c1ccc(C)cc1)ON=O	-0.10 ± 0.04	2.24 ± 0.04

**C/C=C/C#N**
N#CC1CC1	0.37 ± 0.02	3.12 ± 0.09
C=CC=C=N	1.13 ± 0.02	4.25 ± 0.02
CC=C=C=N	1.73 ± 0.02	4.74 ± 0.02
CC1=CC1=N	2.04 ± 0.02	4.84 ± 0.02
C#CC.C#N	1.85 ± 0.02	5.14 ± 0.02

**C/C(=C/c1ccccc1)C(N)=O**
CC1=C(N)OC2C=CC=CC2=C1	1.48 ± 0.04	1.74 ± 0.04
C/C(=C/c1ccccc1)C(=N)O	0.53 ± 0.04	1.98 ± 0.04
C[C@@]1(C(N)=O)C=C2C=CC=C[C@@H]21	1.81 ± 0.04	2.58 ± 0.04
CC1(Cc2ccccc2)NC1=O	1.40 ± 0.04	3.21 ± 0.04

**C=C(C)S(C)=O**
C=C(C)[S+]([CH2-])O	1.32 ± 0.02	2.17 ± 0.02
C/[S+]=C(\C)C[O-]	1.56 ± 0.02	3.12 ± 0.02
C[S+](O)[C-]1CC1	1.96 ± 0.02	3.63 ± 0.02
C=CCOSC	0.33 ± 0.02	4.00 ± 0.02

**C/C(=C/C1CO1)c1ccc(C(F)(F)F)cc1**
C=O.CC1=C2C=CC(C(F)(F)F)=CC2C=C1	0.78 ± 0.05	2.26 ± 0.05
CC(=O)/C=C(/C)c1ccc(C(F)(F)F)cc1	-1.18 ± 0.05	2.75 ± 0.10

**C=C(C)N**
CC(C)=N	-0.17 ± 0.01	2.76 ± 0.01
[CH-]=C(C)[NH3+]	3.10 ± 0.01	3.30 ± 0.01
C=C([CH2-])[NH3+]	2.79 ± 0.01	3.37 ± 0.01

**C/C=C\c1ccc(C)cc1**
C=C[C@@H]1[C@H]2C=CC(C)=C[C@@H]12	1.63 ± 0.02	3.50 ± 0.09

**C=C(C)C=O**
CC1=COC1	1.27 ± 0.01	2.52 ± 0.01
C=C1CC1O	1.56 ± 0.01	2.92 ± 0.09
CC(C)=C=O	0.19 ± 0.01	3.26 ± 0.01
C[C@@]12C[C@@H]1O2	2.44 ± 0.01	3.31 ± 0.01
CC1=CC1O	1.76 ± 0.01	3.38 ± 0.01
C=CC.[C-]#[O+]	0.24 ± 0.01	3.94 ± 0.01
C=C=C.[C-]#[O+].[H][H]	2.31 ± 0.01	4.01 ± 0.01
C=C=COC	1.66 ± 0.01	4.60 ± 0.01

**C/C(=C\CO)N(C)C**
C=CC(C)(O)N(C)C	-0.06 ± 0.02	2.29 ± 0.02
C=CC(=C)N(C)C.O	0.44 ± 0.02	2.41 ± 0.03
C=C(C)N(C)C.C=O	0.77 ± 0.02	2.60 ± 0.02
C[C@@H]([C@@H]1CO1)N(C)C	0.63 ± 0.02	3.43 ± 0.02